Computed barriers and reaction energies (gas phase, no zero-point energy; products apart, ions in contact; closed-shell steps only)

reactant: CC(C)C(C)([CH3:1])[SiH3:2]
product: CC(C)C1(C)[CH2:1][SiH2:2]1.[H:3][H:4]
bonds: broken C1–H3, Si2–H4; formed C1–Si2, H3–H4
barrier: 380 ± 2 kJ/mol
reaction energy: 172 ± 2 kJ/mol

reactant: C[CH:1](C)[C:2](C)(C)[SiH3:3]
product: C[CH:1](C)[SiH2:3][CH:2](C)C
bonds: broken C1–C2, Si3–H4; formed C1–Si3, C2–H4
barrier: 411 ± 9 kJ/mol
reaction energy: -31 ± 2 kJ/mol

reactant: CC([CH3:1])[C:2](C)(C)[SiH3:3]
product: CC([CH2:1][SiH3:3])[CH:2](C)C
bonds: broken C1–H4, C2–Si3; formed C1–Si3, C2–H4
barrier: 435 ± 2 kJ/mol
reaction energy: -10 ± 2 kJ/mol

* * *

reactant: C[S+:2]1C[CH:1]1O
product: C[S:2]C[CH:1]=[OH+]
bonds: broken C1–S2
barrier: 58 ± 2 kJ/mol
reaction energy: 28 ± 1 kJ/mol

reactant: C[S+:3]1[CH:1](O)[CH2:2]1
product: C/[S+:3]=[C:1](\O)[CH3:2]
bonds: broken C1–H4, C2–S3; formed C2–H4
barrier: 222 ± 2 kJ/mol
reaction energy: -66 ± 1 kJ/mol

reactant: C[S+:3]1[CH:1](O)[CH2:2]1
product: C/[S+:3]=[C:1](/O)[CH3:2]
bonds: broken C1–H4, C2–S3; formed C2–H4
barrier: 227 ± 1 kJ/mol
reaction energy: -66 ± 1 kJ/mol

reactant: O[CH:1]1[CH2:2][S+:3]1[CH3:4]
product: O[CH:1]=[CH2:2].[SH+:3]=[CH2:4]
bonds: broken C1–S3, C2–S3, C4–H5; formed S3–H5
barrier: 260 ± 2 kJ/mol
reaction energy: 144 ± 2 kJ/mol

reactant: C[S+]1[CH:1]([OH:3])[CH2:2]1
product: C[S+]1[CH:1]=[CH:2]1.[OH2:3]
bonds: broken C1–O3, C2–H4; formed O3–H4
barrier: 324 ± 1 kJ/mol
reaction energy: 124 ± 2 kJ/mol

* * *

reactant: C[C@@H:1]1P2NC[C@]2(S)[C@@:2]1(C)[F:3]
product: C[C:1]1=[C:2](C)C2(S)CNP21.[FH:3]
bonds: broken C1–H4, C2–F3; formed F3–H4
barrier: 216 ± 3 kJ/mol
reaction energy: 50 ± 3 kJ/mol

reactant: C[C@@H]1P2NC[C@]2(S)[C@@:1]1([CH3:2])[F:3]
product: C[C@@H]1P2NC[C@]2(S)[C:1]1=[CH2:2].[FH:3]
bonds: broken C1–F3, C2–H4; formed F3–H4
barrier: 254 ± 3 kJ/mol
reaction energy: 72 ± 3 kJ/mol

reactant: C[C@H]1[C@](C)(F)[C@:4]2(S)[P:1]1[NH:2][CH2:3]2
product: C[C@H]1[C@](C)(F)[C:4](S)=[P:1]1.[NH:2]=[CH2:3]
bonds: broken P1–N2, C3–C4
barrier: 288 ± 9 kJ/mol
reaction energy: 111 ± 3 kJ/mol

reactant: C[C@@H]1P2N[CH2:1][C@:2]2([SH:3])[C@@]1(C)F
product: C[C@@H]1P(=[NH+][CH3:1])=[C:2]([S-:3])[C@@]1(C)F
bonds: broken C1–C2, S3–H4; formed C1–H4
barrier: 324 ± 3 kJ/mol
reaction energy: -9 ± 3 kJ/mol

* * *

reactant: O=C1SC=C(F)[N:1]2C[CH:2]12
product: [O-]C1=[CH:2]C[N:1]=C(F)C=[S+]1
bonds: broken N1–C2
barrier: 102 ± 9 kJ/mol
reaction energy: 100 ± 9 kJ/mol

reactant: O=[C:1]1SC=C(F)[N:2]2[CH2:3][CH:4]12
product: O=[C:1]1SC=C(F)[N:2]=[CH:4][CH2:3]1
bonds: broken C1–C4, N2–C3; formed C1–C3
barrier: 159 ± 9 kJ/mol
reaction energy: -90 ± 3 kJ/mol

reactant: O=C1S[CH:1]=C(F)[N:2]2C[CH:3]12
product: O=C1S[C@H:1]2C(F)=[N:2]C[C@@H:3]12
bonds: broken N2–C3; formed C1–C3
barrier: 209 ± 9 kJ/mol
reaction energy: -126 ± 3 kJ/mol

reactant: O=[C:1]1[S:2]C=C(F)[N:3]2C[CH:4]12
product: O=[C:1]=[CH:4]C/[N:3]=C(\F)C=[S:2]
bonds: broken C1–S2, N3–C4
barrier: 219 ± 3 kJ/mol
reaction energy: 25 ± 3 kJ/mol

reactant: FC1=CSC(=[O:1])[CH:2]2CN12
product: FC1=CSC([OH:1])=[C:2]2CN12
bonds: broken C2–H3; formed O1–H3
barrier: 299 ± 3 kJ/mol
reaction energy: 135 ± 3 kJ/mol